Calculated reaction path (gas phase, electronic energies; ±0.8 kcal/mol)

C=C(CO/C=C/C1CO1)SC → C=C(C[C@@H](C=O)[C@@H]1CO1)SC ([3,3] sigmatropic shift)

Reactant (Å):
C 2.08 -1.18 1.30
C 1.15 -0.24 1.48
C -0.32 -0.57 1.44
O -1.10 0.34 0.69
C -0.99 0.29 -0.66
C -0.26 -0.54 -1.40
S 1.63 1.44 1.71
C 0.42 2.01 2.91
C -0.27 -0.46 -2.88
C -1.48 -0.12 -3.63
O -1.03 -1.47 -3.58
H 3.13 -0.96 1.41
H 1.79 -2.19 1.03
H -0.73 -0.52 2.44
H -0.45 -1.59 1.06
H -1.61 1.06 -1.11
H 0.40 -1.28 -0.96
H 0.49 1.45 3.84
H 0.66 3.05 3.10
H -0.59 1.95 2.50
H 0.68 -0.26 -3.36
H -1.38 0.36 -4.60
H -2.40 0.07 -3.10

Transition state (Å), 33 kcal/mol above it:
C 1.43 -0.96 0.36
C 0.92 -0.22 1.42
C -0.21 -0.73 2.06
O -1.56 -0.33 0.79
C -1.09 -0.03 -0.37
C -0.31 -0.90 -1.11
S 1.27 1.50 1.38
C 0.12 2.16 2.60
C 0.20 -0.54 -2.45
C -0.67 0.06 -3.47
O -0.31 -1.32 -3.54
H 2.20 -0.55 -0.28
H 1.37 -2.04 0.41
H -0.69 -0.22 2.87
H -0.34 -1.81 2.04
H -1.15 1.02 -0.70
H -0.40 -1.96 -0.89
H 0.32 1.75 3.59
H 0.29 3.23 2.61
H -0.91 1.96 2.30
H 1.27 -0.35 -2.54
H -0.24 0.68 -4.24
H -1.70 0.24 -3.22

Product (Å), at -19 kcal/mol:
C 0.97 -0.33 -0.14
C 0.60 -0.13 1.31
C 0.21 -1.14 2.09
O -1.77 1.75 -1.21
C -0.62 1.38 -1.15
C -0.21 -0.07 -1.09
S 0.71 1.55 1.80
C 0.00 1.52 3.45
C 0.17 -0.50 -2.48
C -0.82 -1.10 -3.38
O 0.16 -1.91 -2.71
H 1.80 0.32 -0.41
H 1.29 -1.36 -0.28
H -0.09 -1.02 3.12
H 0.18 -2.15 1.68
H 0.21 2.12 -1.19
H -1.08 -0.65 -0.77
H 0.62 0.92 4.12
H -0.01 2.55 3.80
H -1.01 1.13 3.43
H 1.02 0.01 -2.93
H -0.69 -1.03 -4.45
H -1.83 -1.23 -3.02

Bond lengths, start to saddle to product (Å; atoms in order): C3–O4 1.42, 1.90, 4.81; C1–C6 3.63, 2.29, 1.53